Easiest reactions found, calculated (gas phase, no zero-point energy; products apart; machine-learned potential)

{
 "reactant": "OC/N=C/C(O)Cl",
 "reactions_kcal_mol": [
  {
   "product": "Cl.O=C/C=N/CO",
   "reaction_energy": 12,
   "barrier": 37,
   "error": 1,
   "type": "loss of hydrogen chloride"
  },
  {
   "product": "C=O.N=CC(O)Cl",
   "reaction_energy": 22,
   "barrier": 53,
   "error": 1,
   "type": "loss of formaldehyde"
  },
  {
   "product": "OCN/C=C(/O)Cl",
   "reaction_energy": 5,
   "barrier": 74,
   "error": 1,
   "type": "[1,3] hydrogen shift"
  },
  {
   "product": "C=N/C=C(/O)Cl.O",
   "reaction_energy": 17,
   "barrier": 81,
   "error": 1,
   "type": "loss of water"
  }
 ]
}

* * *

{
 "reactant": "F[C@]12O[C@H]1CO[C@H]2Br",
 "reactions_kcal_mol": [
  {
   "product": "C=COC(Br)C(=O)F",
   "reaction_energy": -15,
   "barrier": 51,
   "error": 1
  },
  {
   "product": "O=C1[C@H](F)CO[C@H]1Br",
   "reaction_energy": -20,
   "barrier": 54,
   "error": 2
  },
  {
   "product": "O=C1CO[C@@H](Br)[C@H]1F",
   "reaction_energy": -20,
   "barrier": 57,
   "error": 2
  },
  {
   "product": "O=C[C@@]1(F)O[C@H]1CBr",
   "reaction_energy": -3,
   "barrier": 72,
   "error": 1
  },
  {
   "product": "F[C@]12CCO[C@@]1(Br)O2",
   "reaction_energy": -4,
   "barrier": 76,
   "error": 1
  }
 ]
}